Calculated reaction energies (electronic energies, gas phase; products apart; ±0.5 kcal/mol)

CC(O)NC(=O)O
  CC=O.N=C(O)O   ΔE 33.8 kcal/mol  (loss of acetaldehyde)
  CC(N)O.O=C=O   ΔE 5.7 kcal/mol  (loss of carbon dioxide)
  C/C=N/C(=O)O.O   ΔE 23.8 kcal/mol  (loss of water)
  CC(O)N=C=O.O   ΔE 25.6 kcal/mol  (loss of water)
  CC1NC(O)(O)O1   ΔE 33.3 kcal/mol
  C=CO.N=C(O)O   ΔE 43.1 kcal/mol
  CC(O)OC(=N)O   ΔE 21.0 kcal/mol  ([1,3] shift of a group)
  C=CNC(=O)O.O   ΔE 18.1 kcal/mol  (loss of water)


C/C=C(\F)C(=N)PC
  C/C=C(F)/C(N)=P\C   ΔE 1.5 kcal/mol  ([1,3] hydrogen shift)
  CPC1=C(F)C(C)N1   ΔE 21.9 kcal/mol  (ring closure (ring of 4))
  C[C@@H]1[C@@H](F)C(=N)P1C   ΔE -1.6 kcal/mol
  C#CC.CPC#N.F   ΔE 32.1 kcal/mol


C/C=C(/C)C=C=C=CO
  C=C/C(C)=C\C=C=CO   ΔE -2.7 kcal/mol  ([1,5] hydrogen shift)